Addition, calculated barrier and reaction energy (gas phase, no zero-point energy; relative to separate molecules; closed-shell steps only; ±0.8 kcal/mol)

(barrier, reaction energy; kcal/mol)
BC.O=C1C=CC(=O)C(O)=C1>>CBC1CC(=O)C=C(O)C1=O  -3  -32
Br.CC(C)C1=CC(=O)C=CC1=O>>CC(C)C1=CC(O)(Br)C=CC1=O  17  -5
BO.CP(C)C1=CC(=O)C=CC1=O>>CP(C)C1=CC(OBO)=CCC1=O  47  -52
BO.O=C1C=CC(=O)C(C(=O)O)=C1>>O=C(O)C1=CC(OBO)=CCC1=O  48  -52
CSC1=CC(=O)C=CC1=O.S>>CSC1=CC(=O)CC(S)C1=O  54  -13
O=C1C=CC(=O)C(Cl)=C1.[SiH4]>>O=C1C=C(Cl)C(O[SiH3])=CC1  62  -39